Isomers, calculated energies in kJ/mol (gas phase, electronic energies; best shapes found; machine-learned potential, ±3 kJ/mol)

C[C@H]1S[Si@H]2C[C@@H]1CCS2  0
C=C[C@H]1C[Si@@H](S)S[C@@H]1C  59
C=C[C@H]1CCS[Si@@H](S)C1  70
C=CS[SiH]1CCCCS1  81
CC(=S)C1CCS[SiH2]C1  154
C[C@H]1S[SiH2]C[C@@H]1CC=S  170
C[C@H]1S[SiH]=C[C@@H]1CCS  270

O=CC(Br)(Br)CF  0
FC1OCC1(Br)Br  51
F[C@]1(Br)CO[C@H]1Br  66